Easiest reactions found, calculated (gas phase, no zero-point energy; reactants and products apart; closed-shell steps only; machine-learned potential)

CC[C@]12C[C@@]1(N=S)O[C@@H]2C

| product | barrier (eV) | reaction energy (eV) | kind |
|---|---|---|---|
| C/C=C1/C/C(=N/S)OC1C | 0.86 ± 0.09 | -2.21 ± 0.09 |  |

CC(O)=C(N)N.O[SiH]1COC1

| product | barrier (eV) | reaction energy (eV) | kind |
|---|---|---|---|
| CC(O)(O[SiH]1COC1)C(N)N | 1.44 ± 0.03 | -0.96 ± 0.03 | addition |
| CC(COC[SiH](O)O)=C(N)N | 2.52 ± 0.05 | -2.92 ± 0.03 |  |

C/C(CF)=C(\CN)C(N)CO

| product | barrier (eV) | reaction energy (eV) | kind |
|---|---|---|---|
| C=C(C)/C(=C/N)C(N)CO.F | 3.00 ± 0.03 | -0.05 ± 0.03 | loss of hydrogen fluoride |
| C[C@H](CF)[C@]1(CN)N[C@@H]1CO | 3.61 ± 0.03 | 0.43 ± 0.03 |  |
| C=O.CC(CF)=C(CN)CN | 4.09 ± 0.03 | 0.92 ± 0.03 | loss of formaldehyde |
| C/C(=C/C(N)CO)CF.C=N | 4.66 ± 0.03 | 1.06 ± 0.03 |  |